Computed reactions and their energies (electronic energies, gas phase; relative to separate molecules; products apart, ions in contact; closed-shell steps only)

{
  "reactant": "CC(C)(Cl)C(C#N)CO",
  "reactions_kcal_mol": [
    {
      "product": "C=O.CC(C)(Cl)C=C=N",
      "reaction_energy": 45,
      "error": 1,
      "type": "loss of formaldehyde"
    },
    {
      "product": "C=C(C)C(C#N)CO.Cl",
      "reaction_energy": 20,
      "error": 1,
      "type": "loss of hydrogen chloride"
    },
    {
      "product": "C=C(C#N)C(C)(C)Cl.O",
      "reaction_energy": 12,
      "error": 1,
      "type": "loss of water"
    },
    {
      "product": "C=C(C)Cl.N=C=CCO",
      "reaction_energy": 51,
      "error": 1
    },
    {
      "product": "CC(C)(Cl)C1COC1=N",
      "reaction_energy": 10,
      "error": 1
    },
    {
      "product": "C=O.CC(C)(Cl)CC#N",
      "reaction_energy": 18,
      "error": 1,
      "type": "loss of formaldehyde"
    },
    {
      "product": "CC(C)(Cl)CC(O)C#N",
      "reaction_energy": 1,
      "error": 1
    }
  ]
}

{
  "reactant": "CO/C(Cl)=C\\N.O=c1ooooc(O)c1Br",
  "reactions_kcal_mol": [
    {
      "product": "CO[C@H](Cl)[C@H](N)C1(Br)C(=O)OOOOC1=O",
      "reaction_energy": -30,
      "error": 1,
      "type": "addition"
    },
    {
      "product": "CO/C(Cl)=C\\NC1(O)OOOOC(O)=C1Br",
      "reaction_energy": -4,
      "error": 1,
      "type": "addition"
    },
    {
      "product": "CO/C(Cl)=C\\N[C@]1(O)OOOOC(=O)[C@H]1Br",
      "reaction_energy": -24,
      "error": 1,
      "type": "addition"
    }
  ]
}

{
  "reactant": "CC(=O)C(=N)/C(C)=C\\OC=O",
  "reactions_kcal_mol": [
    {
      "product": "CC(=O)/C(NC=O)=C(\\C)C=O",
      "reaction_energy": -10,
      "error": 1,
      "type": "[1,5] shift of a group"
    },
    {
      "product": "C/C=C/OC=O.CC(=O)C#N",
      "reaction_energy": 14,
      "error": 1
    }
  ]
}

{
  "reactant": "CC([SiH3])C(=O)N1CC1",
  "reactions_kcal_mol": [
    {
      "product": "C/C=C(\\O[SiH3])N1CC1",
      "reaction_energy": -2,
      "error": 1,
      "type": "[1,3] shift of a group"
    },
    {
      "product": "CC([SiH3])C1=NCCO1",
      "reaction_energy": -16,
      "error": 1,
      "type": "[1,3] shift of a group"
    },
    {
      "product": "CC(C=O)[SiH2]N1CC1",
      "reaction_energy": -8,
      "error": 1
    },
    {
      "product": "C=C/N=C(\\O)C(C)[SiH3]",
      "reaction_energy": -8,
      "error": 1
    },
    {
      "product": "C/C([SiH3])=C(/O)N1CC1",
      "reaction_energy": 17,
      "error": 1,
      "type": "[1,3] hydrogen shift"
    },
    {
      "product": "C1=NC1.CC([SiH3])C=O",
      "reaction_energy": 43,
      "error": 1
    }
  ]
}

{
  "reactant": "O=C1NCSC1Cl",
  "reactions_kcal_mol": [
    {
      "product": "Cl.[O-]c1csc[nH+]1",
      "reaction_energy": 22,
      "error": 1,
      "type": "loss of hydrogen chloride"
    },
    {
      "product": "OC1=NCSC1Cl",
      "reaction_energy": 7,
      "error": 1,
      "type": "[1,3] hydrogen shift"
    },
    {
      "product": "C=NC(=O)C(S)Cl",
      "reaction_energy": 25,
      "error": 1
    },
    {
      "product": "OC1=C(Cl)SCN1",
      "reaction_energy": 25,
      "error": 1,
      "type": "[1,3] hydrogen shift"
    },
    {
      "product": "O/C(=C/Cl)NC=S",
      "reaction_energy": 20,
      "error": 1
    }
  ]
}

{
  "reactant": "NCOC(=O)SCF",
  "reactions_kcal_mol": [
    {
      "product": "C=N.O=C(O)SCF",
      "reaction_energy": 21,
      "error": 1
    },
    {
      "product": "C=S.NCOC(=O)F",
      "reaction_energy": 19,
      "error": 1
    },
    {
      "product": "NCOC(=S)OCF",
      "reaction_energy": 16,
      "error": 1,
      "type": "[1,3] shift of a group"
    },
    {
      "product": "C=[NH2+].FC[S-].O=C=O",
      "reaction_energy": 60,
      "error": 2
    }
  ]
}

{
  "reactant": "C=CCC(CC(C)=O)(OC)OC",
  "reactions_kcal_mol": [
    {
      "product": "C=C1CC(OC)(OC)CCCO1",
      "reaction_energy": 6,
      "error": 1
    }
  ]
}

{
  "reactant": "CCCC(OC)OC",
  "reactions_kcal_mol": [
    {
      "product": "CO.COC1CCC1",
      "reaction_energy": 26,
      "error": 1,
      "type": "loss of methanol"
    },
    {
      "product": "C.CCCC(=O)OC",
      "reaction_energy": -21,
      "error": 1,
      "type": "loss of methane"
    }
  ]
}